Computed reactant, transition state and product (electronic energies, gas phase; ±0.7 kcal/mol)

NC(=O)c1cccc(Cl)c1 → N=C(O)c1cccc(Cl)c1 ([1,3] hydrogen shift)

Reactant (Å):
C 0.9 0.5 0.1
C -0.1 -0.3 0.4
C -1.0 -0.7 -0.7
C -0.9 -0.2 -1.9
C 0.2 0.7 -2.2
C 1.1 1.0 -1.2
C -0.4 -0.9 1.7
N 0.2 -0.3 2.8
O -1.0 -2.0 1.9
Cl 2.4 2.1 -1.5
H 1.6 0.8 0.8
H -1.8 -1.4 -0.4
H -1.5 -0.4 -2.7
H 0.3 1.1 -3.2
H 0.0 -0.6 3.7
H 0.5 0.7 2.7

Transition state (Å), 45 kcal/mol above it:
C 0.9 0.7 0.1
C -0.1 -0.2 0.4
C -1.0 -0.7 -0.6
C -0.8 -0.2 -1.9
C 0.2 0.7 -2.2
C 1.0 1.2 -1.2
C -0.3 -0.7 1.7
N 0.4 -0.4 2.9
O -1.1 -1.7 2.1
Cl 2.2 2.3 -1.6
H 1.6 1.1 0.8
H -1.7 -1.4 -0.3
H -1.5 -0.6 -2.7
H 0.3 1.1 -3.2
H -0.5 -1.3 3.2
H 1.0 0.3 2.9

Product (Å), at +12 kcal/mol:
C 0.9 0.7 0.1
C -0.0 -0.2 0.4
C -0.9 -0.7 -0.5
C -0.8 -0.2 -1.9
C 0.2 0.7 -2.2
C 1.0 1.2 -1.2
C -0.2 -0.7 1.8
N 0.4 -0.3 2.9
O -1.1 -1.6 2.0
Cl 2.2 2.3 -1.6
H 1.6 1.1 0.8
H -1.7 -1.4 -0.3
H -1.5 -0.6 -2.6
H 0.3 1.1 -3.2
H -1.1 -1.9 2.9
H 1.1 0.5 2.7

Changing bonds at start, saddle and product (Å; atoms numbered as listed): N8-H15 1.00, 1.32, 2.23; O9-H15 2.46, 1.32, 0.96


C=C(C=O)C(C)CS → C=C1[C@H](C)CS[C@H]1O

Reactant (Å):
C -1.4 -1.4 -0.5
C -0.1 -0.9 -0.4
C 0.9 -1.5 -1.3
O 2.1 -1.2 -1.3
C 0.3 0.2 0.5
C -0.2 0.1 1.9
C -0.1 1.6 -0.1
S 0.5 1.9 -1.8
H -2.2 -1.0 0.1
H -1.6 -2.2 -1.2
H 0.5 -2.3 -2.0
H 1.4 0.2 0.5
H 0.2 0.9 2.5
H -1.3 0.2 1.9
H 0.1 -0.9 2.3
H -1.2 1.7 -0.1
H 0.3 2.4 0.6
H 1.8 1.6 -1.6

Transition state (Å), 39 kcal/mol above it:
C -1.1 -1.7 -0.2
C -0.1 -0.8 -0.4
C 0.7 -0.9 -1.6
O 2.0 -0.7 -1.6
C 0.3 0.3 0.6
C -0.5 0.2 1.9
C 0.0 1.6 -0.2
S 0.6 1.5 -1.9
H -1.7 -1.7 0.6
H -1.3 -2.4 -1.0
H 0.3 -1.4 -2.5
H 1.4 0.2 0.8
H -0.1 1.0 2.5
H -1.5 0.3 1.8
H -0.3 -0.7 2.4
H -1.0 1.8 -0.2
H 0.5 2.4 0.3
H 1.9 0.5 -1.6

Product (Å), at -6 kcal/mol:
C -0.9 -1.8 -0.2
C -0.1 -0.8 -0.4
C 0.6 -0.5 -1.7
O 2.0 -0.9 -1.6
C 0.2 0.3 0.6
C -0.6 0.3 1.9
C -0.1 1.6 -0.2
S 0.5 1.3 -1.9
H -1.4 -2.0 0.7
H -1.0 -2.5 -1.0
H 0.2 -1.0 -2.5
H 1.3 0.3 0.9
H -0.4 1.1 2.5
H -1.7 0.3 1.7
H -0.4 -0.6 2.5
H -1.2 1.8 -0.2
H 0.4 2.5 0.2
H 2.5 -0.1 -1.6

Changing bonds at start, saddle and product (Å; atoms numbered as listed): S8-H18 1.34, 1.63, 2.51; C3-S8 3.47, 2.38, 1.82; O4-H18 2.85, 1.24, 0.96


[NH4+].c1ccc(-c2ccco2)cc1 → C1=CC(c2ccccc2)=[O+]C1.N (hydrogen transfer between molecules)

Reactant (Å):
C -0.2 1.7 -0.5
C 0.5 2.9 -0.2
C 1.1 3.1 1.1
C 0.9 2.0 2.0
C 0.2 0.9 1.7
C -0.3 0.7 0.4
C -1.0 -0.5 0.1
C -1.2 -1.7 0.7
C -1.7 -2.6 -0.3
C -1.8 -1.9 -1.4
O -1.4 -0.7 -1.3
H -0.6 1.6 -1.5
H 0.6 3.7 -0.9
H 1.6 4.0 1.4
H 1.3 2.1 3.0
H 0.1 0.1 2.4
H -1.0 -1.9 1.7
H -2.0 -3.6 -0.1
H -2.2 -2.2 -2.4
N 1.4 -1.6 -1.2
H 0.5 -2.1 -1.3
H 1.2 -0.6 -0.9
H 1.9 -1.6 -2.1
H 2.0 -2.0 -0.5

Transition state (Å), 14 kcal/mol above it:
C -0.2 2.0 -0.2
C 0.3 3.3 0.2
C 0.8 3.4 1.5
C 0.8 2.3 2.4
C 0.3 1.1 1.9
C -0.2 0.9 0.6
C -0.7 -0.3 0.2
C -1.0 -1.5 0.9
C -1.4 -2.4 -0.1
C -1.3 -1.8 -1.3
O -0.9 -0.5 -1.1
H -0.6 1.9 -1.2
H 0.3 4.1 -0.4
H 1.2 4.3 1.9
H 1.1 2.4 3.4
H 0.3 0.2 2.6
H -0.9 -1.7 1.9
H -1.7 -3.5 0.1
H -2.0 -2.0 -2.2
N 1.2 -2.5 -2.2
H -0.1 -2.3 -1.8
H 1.7 -1.6 -2.4
H 1.2 -3.1 -3.1
H 1.8 -3.0 -1.5

Product (Å), at +4 kcal/mol:
C 0.0 2.1 -0.1
C 0.4 3.4 0.4
C 0.6 3.5 1.8
C 0.4 2.5 2.7
C 0.1 1.2 2.2
C -0.1 1.0 0.8
C -0.5 -0.2 0.3
C -0.7 -1.5 1.0
C -1.1 -2.4 0.1
C -1.1 -1.8 -1.2
O -0.8 -0.4 -0.9
H -0.2 2.0 -1.1
H 0.5 4.2 -0.3
H 0.9 4.5 2.2
H 0.6 2.6 3.7
H -0.0 0.4 2.9
H -0.6 -1.6 2.1
H -1.3 -3.4 0.3
H -2.1 -1.8 -1.7
N 1.2 -3.0 -3.1
H -0.4 -2.2 -1.9
H 1.7 -2.3 -3.6
H 0.7 -3.5 -3.9
H 1.8 -3.6 -2.7

Changing bonds at start, saddle and product (Å; atoms numbered as listed): N20-H21 1.03, 1.36, 2.12; C10-H21 2.31, 1.36, 1.10